Ring closure (ring of 6), calculated barrier and reaction energy (gas phase, electronic energies; closed-shell steps only)

(barrier, reaction energy; kcal/mol)
- C#CC(=O)CC(=O)[O-] → O=C1CC([O-])=C=CO1: 12.8 ± 0.3, +7.0 ± 0.4
- C=C(C)C(=O)CC(=O)[O-] → CC1=C([O-])CC(=O)OC1: 17.8 ± 0.4, +10.9 ± 0.4
- O=C([O-])CC(=O)c1ccco1 → O=C1CC([O-])=C2OC=CC2O1: 28.2 ± 0.5, +27.7 ± 0.5
- CC#CC(=O)CC(=O)[O-] → CC1=C=C([O-])CC(=O)O1: 11.5 ± 0.4, +7.2 ± 0.4
- O=C([O-])CC(=O)c1cccs1 → O=C1CC([O-])=C2SC=CC2O1: 24.8 ± 0.8, +23.6 ± 0.8
- C=CC(=O)CC(=O)[O-] → O=C1CC([O-])=CCO1: 16.0 ± 0.3, +9.1 ± 0.3
- C=C(C)C1=C(/C=C/C)CO1 → CC1=C2OCC2=CC(C)C1: 60.6 ± 2.0, -8.4 ± 0.4
- CC(=O)OC(=O)CC(=O)[O-] → CC1([O-])OC(=O)CC(=O)O1: 1.4 ± 0.4, +0.9 ± 0.5
- C=C(N)C#CC(=C)OC → COC1=C=C=C(N)CC1: 74.6 ± 2.1, +29.8 ± 0.7
- C=C=C/C(=C\C(=C)O)SC → C=C1C=C(SC)C=C(O)C1: 18.4 ± 0.7, -38.8 ± 0.7